Ring opening: 12 computed examples (electronic energies, gas phase; closed-shell steps only)

(reaction energy, barrier; eV)
SC1=CNO1 → N=CC(=O)S: -2.94 ± 0.02, 0.70 ± 0.02
C[C@]1(OCCl)CC=C1[C@@H](N)S → C=C/C(=C(\C)OCCl)C(N)S: -0.12 ± 0.03, 1.46 ± 0.03
C=C[C@]1(F)N[C@H]1Cl → C=C[C-](F)/[NH+]=C/Cl: 0.84 ± 0.02, 1.59 ± 0.02
CC1NN(C)C(=O)C(=S)O1 → C/C=[NH+]/N(C)C(=O)C([O-])=S: 1.02 ± 0.03, 1.07 ± 0.03
OC1=C(O)NC1 → C=C(O)C(=N)O: -1.53 ± 0.02, 1.21 ± 0.02
N=C1NOS1 → N=C([S-])[NH+]=O: 0.45 ± 0.09, 0.94 ± 0.09
C=C1CC=C1C(C)Br → C=C=C(C=C)C(C)Br: 0.19 ± 0.02, 1.78 ± 0.02
COCC1(C)CC(C)=N1 → C=C(C)/N=C(/C)COC: -0.01 ± 0.03, 1.66 ± 0.03
CC(=S)C1BNC1 → C=[NH+]/[BH-]=C\C(C)=S: 0.58 ± 0.02, 1.92 ± 0.02
CCO[C@]1(O)C=C[C@H]1C → C/C=C/C=C(\O)OCC: -0.64 ± 0.02, 1.58 ± 0.02
C/N=C/C1(NC)C=C1Cl → C/N=C/C(=C\[C]Cl)NC: -0.09 ± 0.03, 0.48 ± 0.03
CC/C(=N/O)C1C=NC1 → C#[N+]C/C=C(/CC)[N-]O: 2.62 ± 0.09, 2.70 ± 0.09